Loss of hydrogen bromide: 10 computed examples (gas phase, no zero-point energy; products apart; closed-shell steps only; ±0.6 kcal/mol)

barrier, reaction energy in kcal/mol
CC/C(C)=C(\F)CBr | Br.C=C(F)C(=C)CC | 43.0 | 17.7
CC/C(C(=O)Br)=C(/C)O | Br.C=C(O)C(=C=O)CC | 36.7 | 31.7
CC(Br)(Br)CCO | Br.C/C(Br)=C\CO | 48.3 | 19.4
CC/C(C)=C(\F)CBr | Br.C=C(F)/C(C)=C/C | 46.7 | 15.9
O=C1[C@@](Cl)(C2C=C2)N[C@@]1(F)Br | Br.O=C1C(F)=NC1(Cl)C1C=C1 | 36.7 | 17.3
C=C(OC)/C(O)=C(\C)Br | Br.C=C=C(O)C(=C)OC | 60.4 | 36.2
C[C@@]1(O)C(S)=CC[C@H]1Br | Br.CC1(O)C=CC=C1S | 59.0 | 21.1
C[C@@H](N)[C@H](CC=S)[C@@H](C)Br | Br.C=C[C@@H](CC=S)[C@@H](C)N | 49.4 | 23.1
CC(Br)(Br)CCO | Br.C/C(Br)=C/CO | 52.1 | 18.1
O=C[C@@]12CC(=C[C@@H](Br)C1)O2 | Br.O=CC12C=C(C=CC1)O2 | 41.1 | 28.0